Loss of methanethiol, calculated (gas phase, no zero-point energy; products apart; closed-shell steps only)

barrier, reaction energy in kJ/mol
CSC(C)(CF)C(C)C>>C/C(=C/F)C(C)C.CS  293 ± 9  +87 ± 3
C=CC(=N)SC>>C=CC#N.CS  251 ± 2  +47 ± 2
CSCC/C=C(\Cl)CC=O>>C=C/C=C(\Cl)CC=O.CS  313 ± 3  +82 ± 3
CSP(O)C(S)C(N)N>>CS.NC(N)C(S)P=O  192 ± 3  +136 ± 3